Easiest reactions found, calculated (gas phase, no zero-point energy; relative to separate molecules; closed-shell steps only; ±0.8 kcal/mol)

Reactant: C=Cc1ccc(N)cc1.NO
Product: Nc1ccc(CCNO)cc1
Barrier: 52.0 kcal/mol
Reaction energy: -19.8 kcal/mol

Reactant: C=Cc1ccc(N)cc1.NO
Product: C=CC1=CC=C(N)CC1NO
Barrier: 64.0 kcal/mol
Reaction energy: 7.2 kcal/mol

Reactant: C=Cc1ccc(N)cc1.NO
Product: C=C[C@H]1C=CC(N)=C[C@@H]1NO
Barrier: 65.7 kcal/mol
Reaction energy: 16.9 kcal/mol